Calculated barriers for different R in [R]C=C with formonitrile oxide ([3+2] cycloaddition) (gas phase, electronic energies; relative to separate molecules; lowest routes found; from a machine-learned potential, ±0.6 kcal/mol)

R = difluoromethyl: C#[N+][O-].C=CC(F)F → FC(F)C1CC=NO1

| R | barrier relative to R = H (kcal/mol) | reaction energy (kcal/mol) |
|---|---|---|
| carbamoyl | -2.9 | -48.2 |
| silyl | -1.6 | -42.4 |
| 4-cyanophenyl | -0.9 | -43.3 |
| difluoromethyl | -0.7 | -46.8 |
| methoxymethyl | -0.6 | -48.2 |
| 4-methylphenyl | -0.5 | -44.2 |
| H | 0.0 | -45.7 |
| hydroxy | 0.3 | -50.2 |
| 2-hydroxyethyl | 1.2 | -47.0 |
| acetoxy | 2.5 | -50.5 |
(R = H: 11.8 kcal/mol)